Calculated reactions (electronic energies, gas phase; relative to separate molecules; from a machine-learned potential)

C=C/C(Br)=C(/F)C(F)=S
- F[C@]12CC=C(Br)[C@@]1(F)S2: barrier 37 ± 1 kcal/mol
- C=CC1(Br)SC(F)=C1F: barrier 39 ± 1 kcal/mol
C#C[C@]1(C)[C@@H](C)CC1(C)C
- C=C=C(C)C(C)CC(=C)C: barrier 48 ± 1 kcal/mol
CB/C(C)=C\S.ClC1=NS1
- C[BH-]1[SH+]C2SN=C(Cl)C12C: barrier 15 ± 1 kcal/mol
CCSCCO.OC1=CSBO1
- CCSCCOC1(O)CSBO1: barrier 38 ± 1 kcal/mol
- C=C.O=C1CSBO1.OCCS: barrier 63 ± 1 kcal/mol
- CCSCCO[C@H]1SBO[C@@H]1O: barrier 64 ± 1 kcal/mol
CC1=C(C)[C@H](F)[C@@H](C)C1
- CC1=CC(C)=C(C)C1.F: barrier 53 ± 1 kcal/mol
- CC1=CC(C)C=C1C.F: barrier 56 ± 1 kcal/mol
- CC1=C[C@@H](C)C[C@]1(C)F: barrier 57 ± 1 kcal/mol
- C[C@@H]1[C@H](F)[C@@H]2C[C@@]1(C)C2: barrier 79 ± 2 kcal/mol
N=C1[C@@H]2N[C@H]12.NC1=C=CC=N1
- Nc1ncc[c-]1/[NH+]=C1/[C@@H]2N[C@H]12: barrier 2 ± 2 kcal/mol
C=C(C)/C(=C/O)N1CC1OC
- CO[C@H]1C[C@]2(C)C[C@H](O)C2=N1: barrier 46 ± 2 kcal/mol
- C=C(C)/C(C=O)=N\C(C)OC: barrier 49 ± 1 kcal/mol
- C=C(C)C(=C/O)/N=C(\C)OC: barrier 52 ± 2 kcal/mol
C=CC(Cl)(Cl)/C=C\C
- C=C/C=C(\Cl)C=C.Cl: barrier 40 ± 1 kcal/mol
- C=C[C@H]1[C@@H](C)C1(Cl)Cl: barrier 41 ± 1 kcal/mol
- C/C=C\[C@]1(Cl)C[C@@H]1Cl: barrier 54 ± 2 kcal/mol
- C[C@H]1C[C@@H]2[C@H]1C2(Cl)Cl: barrier 55 ± 2 kcal/mol
- C=CC1CCC1(Cl)Cl: barrier 60 ± 2 kcal/mol
- C#C.CCC=C(Cl)Cl: barrier 75 ± 1 kcal/mol